Loss of ammonia: 12 computed examples (gas phase, no zero-point energy; products apart; closed-shell steps only; ±0.7 kcal/mol)

barrier, reaction energy in kcal/mol
C=CC(N)(O)NS>>C=CC(=O)NS.N  40.7  -2.0
CN(C)C(=O)OC(N)(O)CO>>CN(C)C(=O)OC(=O)CO.N  46.4  10.8
C=C[C@H]1CC[C@](C)(N)N1>>C=CC1CCC(C)=N1.N  57.1  6.4
CCC(C)C(N)(N)CCO>>CCC(C)C(=N)CCO.N  58.5  9.8
CC(NN)C(Br)=C=O>>CC(=N)C(Br)=C=O.N  65.2  -17.6
CC(O)(P)CCN>>C=CC(C)(O)P.N  65.6  13.9
CO[C@]1(C)CCO[C@]1(C)N>>C=C1OCCC1(C)OC.N  72.7  17.8
C=C(CS)OC(CC)CN>>C=C(CC)OC(=C)CS.N  73.3  14.0
CCC(C)C(N)(N)CCO>>CCC(C)/C(N)=C\CO.N  75.3  13.6
CC(C)[C@H](N)[SiH2]C1=C(S)[C@H]1C>>CC(C)=C[SiH2]C1=C(S)C1C.N  76.4  9.4
C[C@H](N)[C@H](C)C(N)=O>>C=CC(C)C(N)=O.N  77.2  19.2
CC[Si@H]1C[C@@H](CN)O[C@H](C)O1>>C=C1C[Si@H](CC)O[C@@H](C)O1.N  78.5  11.9